Computed reactions, easiest found (gas phase, no zero-point energy; relative to separate molecules; products apart, ions in contact; closed-shell steps only; ±0.6 kcal/mol)

reactant: CC/C(=C/O)C1=NC1
product: CC/C(C=O)=C1\CN1
reaction energy: +1 kcal/mol
barrier: 18 kcal/mol

reactant: CC/C(=C/O)C1=NC1
product: CCC(=C=NC)C=O
reaction energy: -15 kcal/mol
barrier: 36 kcal/mol

* * *

reactant: CSS/C=C\O.O=C=C(F)F
product: CSS[C@@H]1C(=O)C(F)(F)[C@@H]1O
reaction energy: -46 kcal/mol
barrier: 2 kcal/mol

reactant: CSS/C=C\O.O=C=C(F)F
product: CS[C@@H]1SC(F)(F)C(=O)[C@@H]1O
reaction energy: -60 kcal/mol
barrier: 35 kcal/mol

* * *

reactant: CO[C@@H]1C=C(CO)[C@@]1(C)N
product: CO/C=C/C(CO)=C(\C)N
reaction energy: -13 kcal/mol
barrier: 24 kcal/mol

reactant: CO[C@@H]1C=C(CO)[C@@]1(C)N
product: C=O.C[C@]1(N)C=C[C@H]1CO
reaction energy: +11 kcal/mol
barrier: 59 kcal/mol

reactant: CO[C@@H]1C=C(CO)[C@@]1(C)N
product: COC(/C=C/CO)C(C)=N
reaction energy: -10 kcal/mol
barrier: 62 kcal/mol

reactant: CO[C@@H]1C=C(CO)[C@@]1(C)N
product: CC1(N)C=C/C1=C\O.CO
reaction energy: +16 kcal/mol
barrier: 82 kcal/mol

* * *

reactant: CCOC(CO)NO
product: CCO.OC/C=N/O
reaction energy: +9 kcal/mol
barrier: 56 kcal/mol

reactant: CCOC(CO)NO
product: CCO.OC/C=N\O
reaction energy: +9 kcal/mol
barrier: 60 kcal/mol

reactant: CCOC(CO)NO
product: CCOC(=N)CO.O
reaction energy: -36 kcal/mol
barrier: 64 kcal/mol

reactant: CCOC(CO)NO
product: CCO.O/C=C/NO
reaction energy: +21 kcal/mol
barrier: 81 kcal/mol

* * *

reactant: CCN(C)CCOC
product: C=CN(C)CC.CO
reaction energy: +9 kcal/mol
barrier: 74 kcal/mol

reactant: CCN(C)CCOC
product: C[CH-][NH+](C)CCOC
reaction energy: +57 kcal/mol
barrier: 82 kcal/mol

* * *

reactant: CSP[C@@H](Br)[C@H](C)O
product: CS[C@@H](PBr)[C@H](C)O
reaction energy: -5 kcal/mol
barrier: 35 kcal/mol

reactant: CSP[C@@H](Br)[C@H](C)O
product: CS[PH](Br)=CC(C)O
reaction energy: +14 kcal/mol
barrier: 49 kcal/mol

reactant: CSP[C@@H](Br)[C@H](C)O
product: Br.CS/P=C\C(C)O
reaction energy: +17 kcal/mol
barrier: 53 kcal/mol

reactant: CSP[C@@H](Br)[C@H](C)O
product: CSP[C@H](O)[C@@H](C)Br
reaction energy: +1 kcal/mol
barrier: 60 kcal/mol

reactant: CSP[C@@H](Br)[C@H](C)O
product: CSP[C@H](C)[C@H](O)Br
reaction energy: -1 kcal/mol
barrier: 63 kcal/mol

reactant: CSP[C@@H](Br)[C@H](C)O
product: CC(O)C(=P)Br.CS
reaction energy: +38 kcal/mol
barrier: 71 kcal/mol

reactant: CSP[C@@H](Br)[C@H](C)O
product: C=CC(Br)PSC.O
reaction energy: +16 kcal/mol
barrier: 73 kcal/mol

reactant: CSP[C@@H](Br)[C@H](C)O
product: C.CSPC(Br)C=O
reaction energy: +14 kcal/mol
barrier: 90 kcal/mol

reactant: CSP[C@@H](Br)[C@H](C)O
product: CC=O.CSPCBr
reaction energy: +16 kcal/mol
barrier: 91 kcal/mol

* * *

reactant: CC(=S)C1CO1.CC1=COC1C
product: C=C1[C@H](C)O[C@@H]1[C@@](C)(S)[C@@H]1CO1
reaction energy: -24 kcal/mol
barrier: 23 kcal/mol

reactant: CC(=S)C1CO1.CC1=COC1C
product: C=C(S[C@@H]1O[C@H](C)[C@H]1C)[C@H]1CO1
reaction energy: -25 kcal/mol
barrier: 25 kcal/mol

reactant: CC(=S)C1CO1.CC1=COC1C
product: C/C(S[C@@]1(C)CO[C@H]1C)=C1/CO1
reaction energy: -15 kcal/mol
barrier: 33 kcal/mol

* * *

reactant: OCC1C=CC(C2CC2)=[NH+]1
product: C1=C[NH2+]C(C2CC2)=C1.C=O
reaction energy: +31 kcal/mol
barrier: 46 kcal/mol